Calculated relative energies of isomers, kcal/mol (electronic energies, gas phase; best shapes found; machine-learned potential, ±0.6 kcal/mol)

isomer,energy
O=C1CCC=NCC1,0.0
OC1=CCN=CCC1,10.6
C=N/C=C\CC(C)=O,14.4
CC/N=C\CC=C=O,24.4
C1=C2CCNC(C1)O2,35.7
[O-]C1=CC[NH+]=CCC1,45.2

---

isomer,energy
CC1C(=O)C(S)=C1O[SiH3],0.0
C[C@H]1C(=O)C(=S)[C@@H]1O[SiH3],10.2
C=CC(O[SiH3])C(=S)C=O,13.4
CC1C([O-])=C2[SH+][SiH2]OC21,19.5

---

isomer,energy
O=C/C=C/P(O)CCl,0.0
O=C1CC1CP(O)Cl,0.0
O=C(O)C/C=P\CCl,0.8
O=C1CC1P(O)CCl,19.6

---

isomer,energy
CC(C)=NC(F)(F)Br,0.0
CC(C)(F)/N=C(\F)Br,2.7
CC(C)(F)/C(F)=N/Br,15.6

---

isomer,energy
CC(C)NC=S,0.0
CC(C)(S)C=N,8.9
CC(C)/N=C/S,11.2
CC(C)(N)C=S,11.6
C=C(C)C(N)S,14.9
CC1(C)NC1S,23.5

---

isomer,energy
CC1=C(CO)C(=O)SC1O,0.0
C[C@H]1/C(=C\O)C(=O)S[C@H]1O,1.7
CC(C(=O)S)C(=C=O)CO,18.7
CC(C(O)=S)C(=C=O)CO,21.7
C[C@H]1C(=C=O)CO[C@@]1(O)S,23.8